Computed reactions, easiest found (gas phase, electronic energies; products apart; closed-shell steps only)

reaction, barrier, reaction energy (kcal/mol)
O=C(O)CCOC(=S)CCCO>>C=CC(=O)O.O=C(S)CCCO  45.8 ± 0.8  11.7 ± 0.8
O=C(O)CCOC(=S)CCCO>>C=CCC(=S)OCCC(=O)O.O  77.5 ± 0.8  12.2 ± 0.8
O=C(O)CCOC(=S)CCCO>>CCOC(=S)CCCO.O=C=O  81.7 ± 0.8  -5.9 ± 0.8
O=C(O)CCOC(=S)CCCO>>O.O=C=CCOC(=S)CCCO  86.7 ± 0.8  39.5 ± 0.8
O=C(O)CCOC(=S)CCCO>>C=O.CCC(=S)OCCC(=O)O  94.8 ± 0.8  17.7 ± 0.8
CC(C)COC(=S)CC(=O)O>>C=C(S)OCC(C)C.O=C=O  35.3 ± 0.8  9.5 ± 0.8
CC(C)COC(=S)CC(=O)O>>C=C(C)C.O=C(O)CC(=O)S  47.0 ± 0.8  13.2 ± 0.8
CC(C)COC(=S)CC(=O)O>>CC(C)COC1=CC(O)(O)S1  71.3 ± 0.8  38.3 ± 0.8
CC(C)COC(=S)CC(=O)O>>CC(C)CO.O=C(O)C=C=S  74.2 ± 0.8  31.8 ± 0.8
CC(C)COC(=S)CC(=O)O>>CC(C)C=O.O=C(O)CC=S  76.6 ± 0.8  23.3 ± 0.8
FCCC(=S)OCOc1ccccc1>>FC/C=C1/OCO[C@@H]2C=CC=C[C@H]2S1  66.8 ± 1.0  29.9 ± 1.0
FCCC(=S)OCOc1ccccc1>>FCCC=S.O=COc1ccccc1  70.3 ± 1.0  7.0 ± 1.0
FCCC(=S)OCOc1ccccc1>>FCC=C=S.OCOc1ccccc1  75.5 ± 1.0  28.8 ± 1.0
O=[N+]([O-])COC(=S)CF>>FCC12OCN(OS1)O2  41.7 ± 0.6  19.1 ± 0.6
O=[N+]([O-])COC(=S)CF>>C=O.O=NOC(=S)CF  52.4 ± 0.7  19.9 ± 0.6
O=[N+]([O-])COC(=S)CF>>O=NOCOC(=S)CF  65.1 ± 0.6  -2.7 ± 0.6
O=[N+]([O-])COC(=S)CF>>O=NCOC(CF)=S=O  68.8 ± 2.1  17.2 ± 0.6